Computed reactions, easiest found (gas phase, no zero-point energy; products apart; machine-learned potential)

reaction, barrier, reaction energy (kcal/mol)
CC(C)C(=O)C(C)O -> CC(C)[C@@]1(O)O[C@@H]1C | 53 ± 1 | +18 ± 1
CC(C)C(=O)C(C)O -> CC(C)[C@@]1(O)O[C@H]1C | 55 ± 1 | +19 ± 1
CC(C)C(=O)C(C)O -> C=CC(=O)C(C)C.O | 72 ± 1 | +16 ± 1
CC(C)C(=O)C(C)O -> CC(C)=C(O)C(C)O | 76 ± 1 | +12 ± 1
CC(C)C(=O)C(C)O -> C=CC.CC(O)C=O | 82 ± 1 | +31 ± 1
CC(C)C(=O)C(C)O -> CC(=O)C(=O)C(C)C.[H][H] | 94 ± 1 | +26 ± 1
CN1CPCC(=O)O1 -> C=NCPCC(=O)O | 41 ± 1 | -27 ± 1
CN1CPCC(=O)O1 -> C/N=C/PCC(=O)O | 49 ± 1 | -32 ± 1
CN1CPCC(=O)O1 -> C/N=C\PCC(=O)O | 62 ± 2 | -27 ± 1
CN1CPCC(=O)O1 -> CNC1OC(=O)CP1 | 67 ± 1 | -34 ± 1
CN1CPCC(=O)O1 -> CN1CP2CC2(O)O1 | 67 ± 1 | +26 ± 1